Isomers, calculated energies in kJ/mol (gas phase, electronic energies; best shapes found; ±2 kJ/mol)

| isomer | energy |
|---|---|
| CCC(N)C(=S)ON | 0 |
| CC[C@]1(ON)S[C@H]1N | 35 |
| CCC(S)(C=N)ON | 45 |